Computed activation energies (gas phase, no zero-point energy; closed-shell steps only; from a machine-learned potential, ±0.4 kcal/mol)

reaction, barrier (kcal/mol)
C1CC2(NO1)OCCS2 -> SCCOC1=NOCC1 | 40.3
C1CC2(NO1)OCCS2 -> OCCC1=NSCCO1 | 48.0
C1CC2(NO1)OCCS2 -> OCCSC1=NOCC1 | 55.1
C1CC2(NO1)OCCS2 -> C=CSC1(O)CCON1 | 81.2
COC(=O)C(=O)CC(=O)C=O -> COC1(O)OC(C=O)=CC1=O | 42.2
COC(=O)C(=O)CC(=O)C=O -> COC(=O)C1=CC(=O)C(O)O1 | 44.8
COC(=O)C(=O)CC(=O)C=O -> COC1(O)OC(=C=O)CC1=O | 62.0
COC(=O)C(=O)CC(=O)C=O -> COC(=O)/C(O)=C\C(=O)C=O | 63.7
COC(=O)C(=O)CC(=O)C=O -> COC(=O)C(=O)C[C]O.[C-]#[O+] | 63.8
COC(=O)C(=O)CC(=O)C=O -> COC(=O)C(=O)/C=C(\O)C=O | 64.9